Dissociation, calculated barrier and reaction energy (gas phase, electronic energies; products in contact; closed-shell steps only)

barrier, reaction energy in kJ/mol
C=C(C)C(N)(Br)CNC | C=C(C)C(=[NH2+])CNC.[Br-] | 77 ± 3 | 38 ± 3
NCSCC(O)(CF)N=C=O | C=[NH2+].O=C=NC(O)(CF)C[S-] | 307 ± 9 | 294 ± 9
CCC(C)SN(N)CC | CCC(C)[S-].CCN=[NH2+] | 194 ± 9 | 122 ± 3
Nc1cccnc1O[N+](=O)[O-] | O=N[O-].[NH2+]=C1C=CC=NC1=O | 42 ± 9 | 40 ± 9
CCNC1=CC1(Br)NO | CCNC1=CC/1=[NH+]\O.[Br-] | 22 ± 3 | -21 ± 3
CCC(C)(N=S)N(C)N | CC/C(C)=N/[S-].CN=[NH2+] | 78 ± 9 | 66 ± 9